Isomers, calculated energies in kJ/mol (gas phase, electronic energies; best shapes found; machine-learned potential, ±2 kJ/mol)

| isomer | energy |
|---|---|
| O=C(O)C(O)F | 0 |
| O[C@H]1O[C@]1(O)F | 131 |
| OC1(O)OC1F | 137 |

| isomer | energy |
|---|---|
| N=C(CN)Cc1cccs1 | 0 |
| NC[C@H]1N[C@@H]1c1cccs1 | 76 |
| NC[CH-]/[NH+]=C/c1cccs1 | 139 |

| isomer | energy |
|---|---|
| C#CC#C/C(C=C)=C\C | 0 |
| C#CC#CC1=CCC1C | 41 |
| C#CC=C=C1C=CC1C | 70 |
| C#CC#C[C@]12CC[C@H]1C2 | 72 |
| C#CC=C=C=CCC=C | 80 |
| C#CC=C=C1[C@H]2C[C@@]12C | 165 |
| C[C@H]1C[C@H]2C=C=C=C=C12 | 282 |

| isomer | energy |
|---|---|
| C/N=N/[C@@H](N)[C@H](C)C(=O)O | 0 |
| CC(/C=N\N(C)N)C(=O)O | 96 |
| CC/C=N\N(C)C(=O)ON | 170 |
| CN/N=C\C(C)C(=O)ON | 177 |
| C[C@H]1C=NN(C)[C@]1(O)ON | 187 |
| C/C=C/NN(C)C(=O)ON | 189 |

| isomer | energy |
|---|---|
| CC(C)C(C=N)CN | 0 |
| CC(C)/C=N/CCN | 4 |
| CC(C)[C@H]1N[C@@H]1CN | 49 |
| CC(C)[CH-]/[NH+]=C/CN | 138 |
| CC(C)C1[NH2+][C-]1CN | 251 |

| isomer | energy |
|---|---|
| CC(C)=CC(=N)C(=O)O | 0 |
| C=C(C)[C@H]1N[C@@H]1C(=O)O | 61 |
| C=C(C)/C=[NH+]/C=C(\[O-])O | 71 |
| C=C(C)/C=N/C=C(O)O | 95 |